[4+2] cycloaddition, calculated (gas phase, no zero-point energy; relative to separate molecules; ±0.7 kcal/mol)

reaction energy, barrier in kcal/mol
- C=CC=C.[N-]=[N+]=NCCO → OCC/N=[N+]1/CC=CC[N-]1: -9.7, 38.4
- SCc1ccco1.c1ccncc1 → SCC1=C[C@H]2[C@@H]3C=C[C@@H](N=C3)[C@H]2O1: 7.9, 36.1
- CN=[N+]=[N-].c1ccoc1 → C/N=[N+]1/[N-][C@H]2C=C[C@@H]1O2: 29.4, 40.8
- C/C=N/C#CBr.O=C=C=C=CS → C[C@H]1N=C=C(Br)[C@@H](S)C1=C=C=O: -32.7, 23.0
- C#CCCS.c1c[nH]cn1 → SCCC1=C[C@H]2N=C[C@@H]1N2: -6.3, 32.1
- C=CC(=C)OC.C=CCCS → COC1=CCC(CCS)CC1: -43.7, 26.8
- C=CC(=C)C.N#CCS → CC1=CCN=C(CS)C1: -27.0, 29.0
- SCc1cccs1.c1ccncc1 → SC[C@]12SC=C[C@H]1[C@@H]1C=C[C@H]2N=C1: 12.8, 40.4
- CN=[N+]=[N-].c1cc[nH]c1 → C/N=[N+]1\[N-][C@H]2C=C[C@@H]1N2: 25.8, 40.4
- C=CC(=C)C.C=CCS → CC1=CCCC(CS)C1: -44.2, 25.8